Addition, calculated (electronic energies, gas phase; relative to separate molecules; closed-shell steps only; from a machine-learned potential)

barrier, reaction energy in kJ/mol
CC#CCOC.c1ccncc1>>C=C=C(COC)C1C=CC=CN1  183 ± 4  44 ± 4
CNC.COCCC(C)=O>>COCCC(C)(O)N(C)C  129 ± 3  -48 ± 3
C=CC(=C)OC.COCCCO>>C=C(CCC(CCO)OC)OC  352 ± 2  -103 ± 2
C=CC(=C)OC.COCc1ccco1>>C/C=C(\CCOCc1ccco1)OC  254 ± 9  -94 ± 2
COCc1ccco1.S>>COCC1=CCC(S)O1  208 ± 3  -16 ± 3
C#N.COCS(C)(=O)=O>>COCS(=O)(=O)CC=N  423 ± 3  -23 ± 3